Computed activation energies (gas phase, no zero-point energy; relative to separate molecules; closed-shell steps only; machine-learned potential)

From CC(=O)P(O)O.NNN=O
- CC(O)(/[N+]([O-])=N/N)P(O)O: barrier 9 ± 1 kcal/mol
- CC(=O)NNN=O.OPO: barrier 58 ± 1 kcal/mol

From CCC(F)(CCl)C(C)=N
- C/C=C(\CCl)C(C)=N.F: barrier 61 ± 1 kcal/mol
- CC/C(=C\Cl)C(C)=N.F: barrier 64 ± 1 kcal/mol
- CCC(F)(Cl)CC(C)=N: barrier 73 ± 1 kcal/mol
- C=C(N)C(F)(CC)CCl: barrier 95 ± 1 kcal/mol
- CC#N.CCC(F)CCl: barrier 103 ± 1 kcal/mol
- C.CCC(F)(C#N)CCl: barrier 104 ± 1 kcal/mol

From CC/C=C(\[O-])CC(=O)O
- CCCC(=O)CC(=O)[O-]: barrier 3 ± 1 kcal/mol
- CC/C=C(O)/C=C(/[O-])O: barrier 43 ± 1 kcal/mol
- [CH2-]/C(=C/CC)OC(=O)O: barrier 50 ± 1 kcal/mol

From CC/C([O-])=C/P(C)C
- [CH-]=C(CC)OP(C)C: barrier 46 ± 1 kcal/mol
- C[CH-]/C(O)=C/P(C)C: barrier 55 ± 1 kcal/mol
- CC/C(=C/[P-]C)OC: barrier 71 ± 2 kcal/mol
- C=C.CP(C)/C=[C-]\O: barrier 75 ± 1 kcal/mol
- [CH2-]/C(=C/P(C)C)OC: barrier 94 ± 2 kcal/mol

From C/C([O-])=C\C(C)C
- [CH2-]/C(O)=C\C(C)C: barrier 46 ± 1 kcal/mol
- C/C(O)=[C-]\C(C)C: barrier 56 ± 1 kcal/mol
- [CH2-]C(C)/C=C(\C)O: barrier 74 ± 1 kcal/mol

From Cc1con(C)c1=O.Clc1[nH+][c-]co1
- CN1O[C@@H]2[C@H]3[C]N[C@](Cl)(O3)[C@]2(C)C1=O: barrier 15 ± 1 kcal/mol

From C/C([O-])=C\c1ccc(C(F)(F)F)cc1
- C=C(O)[CH-]c1ccc(C(F)(F)F)cc1: barrier 52 ± 1 kcal/mol
- C/C(O)=[C-]\c1ccc(C(F)(F)F)cc1: barrier 62 ± 1 kcal/mol

From C=C(C)/N=C/Br.NNC(=O)Br
- CC1=N[C@@H](Br)O[C@@](Br)(NN)C1: barrier 35 ± 1 kcal/mol
- CC1=N[C@@H](Br)O[C@](Br)(NN)C1: barrier 35 ± 1 kcal/mol
- CC1=N[C@@H](Br)[C@@](Br)(NN)OC1: barrier 42 ± 1 kcal/mol
- C/C(CNNC(=O)Br)=N/CBr: barrier 51 ± 1 kcal/mol

From CC(C)CC(C)(C)CS
- C=S.CC(C)CC(C)C: barrier 77 ± 1 kcal/mol
- CC(C)=CS.CC(C)C: barrier 109 ± 1 kcal/mol
- C=C(C)CS.CC(C)C: barrier 111 ± 1 kcal/mol

From C=C(C=O)C(C)Br
- C/C=C(/C=O)CBr: barrier 46 ± 2 kcal/mol
- Br.C=CC(=C)C=O: barrier 52 ± 1 kcal/mol
- C[C@@H](Br)[C@]12C[C@H]1O2: barrier 74 ± 1 kcal/mol
- C=C=CO.C=CBr: barrier 79 ± 1 kcal/mol
- C[C@@]1(C=O)C[C@H]1Br: barrier 81 ± 2 kcal/mol
- C=C1[C@@H](O)C[C@@H]1Br: barrier 97 ± 1 kcal/mol

From C1=CC2CN2S1.C1=C[C@@H]2N[C@@H]2C1
- C1=C[C@H]2N[C@H]2[C@H]1[C@H]1C[C@H]2CN2S1: barrier 48 ± 1 kcal/mol
- C1=C2N[C@@H]2C[C@H]1[C@@H]1C[C@H]2CN2S1: barrier 75 ± 1 kcal/mol

From CC/C=C(\C)[O-]
- [CH2-]/C(O)=C\CC: barrier 46 ± 1 kcal/mol
- CC/[C-]=C(\C)O: barrier 57 ± 1 kcal/mol
- C[CH-]/C=C(\C)O: barrier 92 ± 1 kcal/mol